Partners for CC(=O)OC1=CC(=O)OC1=O: lowest computed barriers found (gas phase, no zero-point energy; reactants and products apart; ±0.6 kcal/mol)

vinyl alcohol: CC(=O)OC1(CC=O)CC(=O)OC1=O, barrier 25.3 kcal/mol, ΔE -31.4 kcal/mol
methylamine: CNC(=O)/C=C(/OC(C)=O)C(=O)O, barrier 16.3 kcal/mol, ΔE -17.2 kcal/mol
ozone: CC(=O)O[C@@]12OOO[C@@H]1C(=O)OC2=O, barrier 8.3 kcal/mol, ΔE -46.8 kcal/mol
formic acid: CC(=O)OC=O.O=C1CC(=O)C(=O)O1, barrier 36.0 kcal/mol, ΔE 10.4 kcal/mol